Lowest calculated barriers found (gas phase, no zero-point energy; reactants and products apart; closed-shell steps only; machine-learned potential, ±2 kJ/mol)

# CBr.CCO
  Br.CCOC   ΔE = +23 kJ/mol; barrier 231 kJ/mol
  Br.C.CC=O   ΔE = +17 kJ/mol; barrier 264 kJ/mol  (loss of hydrogen bromide)
  C.CC(O)Br   ΔE = -37 kJ/mol; barrier 283 kJ/mol

# CCO.NC(=O)CBr
  CCOC(=O)CBr.N   ΔE = -5 kJ/mol; barrier 160 kJ/mol
  CCOC(N)(O)CBr   ΔE = +2 kJ/mol; barrier 188 kJ/mol  (addition)
  CBr.CCOC(N)=O   ΔE = -40 kJ/mol; barrier 296 kJ/mol
  C[C@@H](O)[C@](N)(O)CBr   ΔE = -17 kJ/mol; barrier 344 kJ/mol  (addition)